Computed reactions, easiest found (gas phase, electronic energies; reactants and products apart; closed-shell steps only)

CC(=O)P(O)O.C[C@H]1OC[C@@H]1N

| product | barrier (kJ/mol) | reaction energy (kJ/mol) |
|---|---|---|
| C=C(O)[PH](=O)O.C[C@H]1OC[C@@H]1N | 214 ± 4 | 1 ± 4 |


C=COC(C)(N)OCF

| product | barrier (kJ/mol) | reaction energy (kJ/mol) |
|---|---|---|
| CC(=N)OCF.CC=O | 138 ± 3 | -1 ± 3 |
| C=COC(C)=N.OCF | 171 ± 3 | 52 ± 3 |
| C=C(N)OCF.CC=O | 190 ± 3 | 47 ± 3 |
| C=CO.CC(=N)OCF | 192 ± 3 | 38 ± 3 |
| C.C=COC(=N)OCF | 417 ± 3 | 56 ± 3 |


COC1=NSCO1

| product | barrier (kJ/mol) | reaction energy (kJ/mol) |
|---|---|---|
| C=[S+]/N=C(\[O-])OC | 126 ± 2 | 36 ± 2 |
| CN1SCOC1=O | 263 ± 2 | -65 ± 2 |
| COC1N=[S+][CH-]O1 | 304 ± 3 | 125 ± 2 |
| COC1(N=S)CO1 | 325 ± 9 | 217 ± 9 |
| C1OC2(CO2)NS1 | 336 ± 2 | 92 ± 2 |


C=C=CSCC(C)(N)CO

| product | barrier (kJ/mol) | reaction energy (kJ/mol) |
|---|---|---|
| C#CC.CC(N)(C=S)CO | 190 ± 3 | 83 ± 3 |
| C=C=CSCC(C)([NH3+])[CH-]O | 313 ± 3 | 287 ± 3 |
| C=C=C[SH+][CH2-].CC(=N)CO | 319 ± 3 | 315 ± 3 |
| C=C=CSCC(=C)CO.N | 351 ± 3 | 86 ± 3 |
| C=C=CSCC(C)N.C=O | 395 ± 3 | 89 ± 3 |


CC(Br)C(=N)C[SiH3]

| product | barrier (kJ/mol) | reaction energy (kJ/mol) |
|---|---|---|
| C=C(N[SiH3])C(C)Br | 212 ± 2 | -42 ± 2 |
| Br.C=CC(=N)C[SiH3] | 226 ± 2 | 84 ± 2 |
| CC(Br)C(=[NH2+])C[SiH2-] | 261 ± 2 | 126 ± 2 |
| C/C(Br)=C(\N)C[SiH3] | 270 ± 2 | 16 ± 2 |
| N=C(C[SiH3])CCBr | 292 ± 2 | 4 ± 2 |
| N=C1C[SiH2]CC1Br.[H][H] | 355 ± 2 | 60 ± 2 |


CCC1=CC=CCN1

| product | barrier (kJ/mol) | reaction energy (kJ/mol) |
|---|---|---|
| CCC1=NCCC=C1 | 195 ± 2 | -11 ± 2 |
| C=C/C=C\C(=N)CC | 204 ± 2 | 53 ± 2 |
| CCC1=[NH+][CH-]C=CC1 | 206 ± 3 | 94 ± 2 |
| CCC1C=CC=CN1 | 222 ± 2 | 3 ± 2 |
| CC[C@H]1C=C[C@H]2CN21 | 298 ± 2 | 90 ± 2 |
| C1=CC2(CC2)NCC1 | 306 ± 2 | 57 ± 2 |
| C/C=C1/C=CCCN1 | 307 ± 2 | -3 ± 2 |


C=C1N[C@H](O)[C@@H]1CCC

| product | barrier (kJ/mol) | reaction energy (kJ/mol) |
|---|---|---|
| CCCC(C=O)C(C)=N | 190 ± 3 | -65 ± 3 |
| C=C1N=CC1CCC.O | 265 ± 3 | 83 ± 3 |
| CCC[C@@H]1C(C)=N[C@@H]1O | 322 ± 3 | -9 ± 3 |


C/C(=C\Cl)CC#CF

| product | barrier (kJ/mol) | reaction energy (kJ/mol) |
|---|---|---|
| CC1=CC=C(F)C1Cl | 261 ± 2 | -196 ± 2 |
| C=C=CF.CC#CCl | 291 ± 2 | 133 ± 2 |


C/C=C(/OC)C(=O)CS

| product | barrier (kJ/mol) | reaction energy (kJ/mol) |
|---|---|---|
| C/C=C(/OC)C1(O)CS1 | 149 ± 3 | 47 ± 3 |
| C=C/C(OC)=C(\O)CS | 155 ± 3 | 42 ± 3 |
| CCC1(OC)SCC1=O | 205 ± 3 | -25 ± 3 |
| C=S.CCC(=C=O)OC | 223 ± 3 | 185 ± 3 |
| C=O.CC=C=C(O)CS | 310 ± 3 | 154 ± 3 |


C=N/C(C)=C\CO

| product | barrier (kJ/mol) | reaction energy (kJ/mol) |
|---|---|---|
| C/N=C(C)\C=C/O | 144 ± 2 | -22 ± 2 |
| C=C/C(C)=N\CO | 174 ± 2 | -15 ± 2 |
| CC1=NCC1CO | 181 ± 2 | 9 ± 2 |
| C=N[C@H](C)[C@@H]1CO1 | 333 ± 2 | 61 ± 2 |


C=C=NC(O)S.S=c1occs1

| product | barrier (kJ/mol) | reaction energy (kJ/mol) |
|---|---|---|
| C=C(/N=C(\O)S)C1(S)OC=CS1 | 186 ± 4 | -97 ± 4 |
| C=C=N[C@H](S)O[C@@H]1CSC(=S)O1 | 214 ± 4 | -60 ± 4 |


S=CN1CCCC1

| product | barrier (kJ/mol) | reaction energy (kJ/mol) |
|---|---|---|
| C=CCC/N=C\S | 298 ± 2 | 113 ± 2 |
| C1=NCCC1.C=S | 327 ± 2 | 152 ± 2 |
| CCCCN=C=S | 407 ± 9 | 10 ± 2 |
| S[C@H]1[C@@H]2CCN1C2 | 424 ± 2 | 154 ± 2 |